Isomers, calculated energies in kJ/mol (gas phase, no zero-point energy; best shapes found)

| isomer | energy |
|---|---|
| CC(=O)N/C=C(\S)[Si](C)(C)C | 0 |
| CC(=O)NCC(=S)[Si](C)(C)C | 23 ± 3 |
| C=C(SOC(C)=N)[Si](C)(C)C | 131 ± 3 |

---

| isomer | energy |
|---|---|
| CSCc1ccns1 | 0 |
| CSC/C(S)=C\C#N | 46 ± 2 |
| CSC/C(S)=C/C#N | 48 ± 2 |
| N#CCC1(S)CSC1 | 52 ± 2 |
| CSCC(=S)CC#N | 55 ± 2 |
| CSCC(=S)C1C=N1 | 221 ± 2 |

---

| isomer | energy |
|---|---|
| O=S([O-])COC(F)(F)F | 0 |
| [O-]/S(O)=C/OC(F)(F)F | 143 ± 3 |
| [O-]/S(O)=C\OC(F)(F)F | 149 ± 3 |

---

| isomer | energy |
|---|---|
| Cc1cccs1 | 0 |
| CC#C/C=C/S | 200 ± 2 |
| CC#CCC=S | 213 ± 2 |
| C=C=C1CC1S | 293 ± 2 |
| CC1=C=CCS1 | 296 ± 2 |

---

| isomer | energy |
|---|---|
| CSC1=C(C)C(=O)CO1 | 0 |
| CSC(=O)/C(C)=C\C=O | 16 ± 3 |
| CSC1=C(C)[C@@H]2O[C@@H]2O1 | 130 ± 3 |

---

| isomer | energy |
|---|---|
| NC(=S)Cc1ccc(C(F)(F)F)cc1 | 0 |
| N=C(S)Cc1ccc(C(F)(F)F)cc1 | 44 ± 4 |
| FC(F)(F)C1=CC=C2CC(=S)NC2C1 | 76 ± 4 |

---

| isomer | energy |
|---|---|
| C=C/C(=C\C)C(=O)Br | 0 |
| C=C/C(=C/C)C(=O)Br | 4 ± 2 |
| C/C=C(C=O)\C=C\Br | 27 ± 2 |
| CC(C=C=O)/C=C/Br | 57 ± 2 |
| C=CC(C=C=O)CBr | 59 ± 2 |
| C[C@@H]1C(=C=O)[C@H]1CBr | 101 ± 2 |
| CC(C#CO)/C=C/Br | 183 ± 2 |
| C=CC(C#CO)CBr | 186 ± 2 |

---

| isomer | energy |
|---|---|
| CC1(C)SC[C@@H](CO)[C@@H]1S | 0 |
| CC1(C)OC[C@@H](CS)[C@@H]1S | 29 ± 3 |
| CC(C)=C(S)C(CO)CS | 76 ± 3 |

---

| isomer | energy |
|---|---|
| C#CCC(=S)C(C)=O | 0 |
| C#CCC(=S)C(=C)O | 18 ± 2 |
| C#C/C=C1/SC1(C)O | 50 ± 2 |
| C=C=COC(C)=C=S | 130 ± 2 |

---

| isomer | energy |
|---|---|
| NC1(O)CCCS1 | 0 |
| NC(=S)CCCO | 12 ± 2 |
| NC1(S)CCCO1 | 39 ± 2 |
| N=C(S)CCCO | 65 ± 2 |
| N/C(S)=C\CCO | 84 ± 2 |
| NC1CCCOS1 | 96 ± 2 |
| [NH3+]C1([S-])CCCO1 | 133 ± 2 |